Isomers, calculated energies in kcal/mol (gas phase, no zero-point energy; best shapes found; ±0.6 kcal/mol)

isomer,energy
C[C@H]1C[C@H]2C[C@@H]3[C@@]2(N)[C@@]31N,0
CC(C)/C(N)=C\CC#CN,16
CC(C)/C(N)=C(\N)C1=CC1,25
CC(C)[C@@]1(N)C(N)=C2C[C@H]21,51

isomer,energy
CC(=O)C(C)(S)C(C)C,0
CO[C@@]1(C)S[C@H]1C(C)C,17
CO/C(C)=C(/S)C(C)C,24

isomer,energy
NN=C=NCC(=O)O,0
N/N=c1/[nH]cc(O)o1,8
N/N=C(\O)NC=C=O,8
NN=C=[NH+]/C=C(\[O-])O,32

isomer,energy
C[C@@]1(O)NC(=O)C[C@@H](O)O1,0
CC(=O)N/C(O)=C\C(O)O,9
CC(=O)OC(O)/C=C(\N)O,11
C[C@@]1(O)NC(O)=C[C@@H](O)O1,21
C[C@@]1(O)[NH2+]C([O-])=C[C@@H](O)O1,38

isomer,energy
C/C=C(CC)/N=C(/C)F,0
C=CC(CC)/N=C(/C)F,3
CCC1(/N=C(/C)F)CC1,9
C=C[C-](CC)/[NH+]=C(/C)F,41

isomer,energy
CC(=O)C(C)(N)CO,0
COC(C)(O)C(C)=N,10
C[C@]1(N)CO[C@@]1(C)O,13
C[C@]1([NH3+])[CH-]O[C@@]1(C)O,85

isomer,energy
C/C=C1/O[Si]1(N)CO,0
C=CC(=O)[SiH](N)CO,8
C=C=C(O)[SiH](N)CO,27
C=C/C(O)=[Si](\N)CO,35

isomer,energy
CC1C(=O)C(Cl)=C1N,0
C/C=C1\NC(=O)C1Cl,1
C=C/C(N)=C(/Cl)C=O,3
C/C=C(\N)C(Cl)=C=O,16
CC1C(=[NH2+])C([O-])=C1Cl,27
C/C=C1\NC(O)=C1Cl,31

isomer,energy
CC(=O)N(C)/N=C(\N)Cl,0
C/N=N/C(N)(Cl)C(C)=O,16
C=NNC(N)(Cl)C(C)=O,17

isomer,energy
C=C(C)SP(C)CC,0
C/C=C/SP(C)CC,1
C=CCSP(C)CC,3
CCP(C)SC1CC1,10